Reactions found by calculation (electronic energies, gas phase; reactants and products apart; ±0.6 kcal/mol)

C/[CH:4]=[CH:3]/C[C:2]#CC=[CH2:1] → C[C@@H:4]1[CH2:1]C=C=[C:2]2C[C@H:3]21 (rearrangement): formed C1-C4, C2-C3; barrier 53 kcal/mol, energy change 29 kcal/mol

C=[CH:1]C#[C:2]C/[CH:3]=[CH:4]/C → C=[C:1]=C=[C:2]1C[CH:3]1[CH2:4]C (rearrangement): broken C1-H5; formed C2-C3, C4-H5; barrier 66 kcal/mol, energy change 25 kcal/mol

C=C[C:1]#C[CH2:2]/[CH:3]=[CH:4]/C → C=C[CH:1]=C=[CH2:2].C[C:4]#[CH:3] (fragmentation): broken C2-C3, C4-H5; formed C1-H5; barrier 69 kcal/mol, energy change 36 kcal/mol

* * *

FC(Cl)(Cl)C[OH:1].O=[C:2](SCP)[F:3] → O=[C:2](SCP)[O:1]CC(F)(Cl)Cl.[FH:3] (exchange): broken O1-H4, C2-F3; formed O1-C2, H4-F3; barrier 39 kcal/mol, energy change -6 kcal/mol

FC(Cl)(Cl)C[OH:1].F[C:3](SCP)=[O:2] → FC(Cl)(Cl)C[O:1][C:3](F)(SCP)[OH:2] (addition): broken O1-H4; formed O1-C3, H4-O2; barrier 45 kcal/mol, energy change 3 kcal/mol

* * *

CCO[C:3](C/[N:2]=C\[CH3:1])=[O:4] → CCO[C:3]1([OH:4])C[N:2]1C=[CH2:1] (rearrangement): broken C1-H5; formed N2-C3, O4-H5; barrier 53 kcal/mol, energy change 40 kcal/mol

C/C=N\CC(=[O:1])[O:2][CH2:3][CH3:4] → C/C=N\CC([OH:1])=[O:2].[CH2:3]=[CH2:4] (loss of ethylene): broken O2-C3, C4-H5; formed O1-H5; barrier 54 kcal/mol, energy change 18 kcal/mol

CCO[C:3]([CH2:2]/N=[CH:1]\C)=[O:4] → CCO[C@@H:3]1[CH:2]=N[C@H:1](C)[O:4]1 (rearrangement): broken C2-H5; formed C1-O4, C3-H5; barrier 80 kcal/mol, energy change 8 kcal/mol

C/C=N\C[C:1](=[O:2])[O:3][CH2:4]C → C/C=N\C[C:1][OH:2].C[CH:4]=[O:3] (loss of acetaldehyde): broken C1-O3, C4-H5; formed O2-H5; barrier 106 kcal/mol, energy change 76 kcal/mol